Calculated relative energies of isomers, kJ/mol (electronic energies, gas phase; best shapes found; ±3 kJ/mol)

isomer,energy
C/C(CC(=N)F)=N\CN,0
C=C(F)C/C(N)=N/CN,11
C=C(C)N(CN)C(=N)F,12
C=C1CC(N)(F)N1CN,45

isomer,energy
C/C(CC(C)O)=N\S,0
C/C(=C/C(C)O)NS,41
C=C(CC(C)O)N=[SH2],215